Loss of methanol, calculated (gas phase, no zero-point energy; products apart; closed-shell steps only)

(reaction energy, barrier; kcal/mol)
- CO[C@@]1(C)C[C@H]1CS → C=C1CC1CS.CO: 30.6 ± 0.6, 81.5 ± 0.6
- C=C=CC(OC)SC → C=C=C=CSC.CO: 21.3 ± 0.6, 70.0 ± 0.6
- CC/C(N)=C(\S)OC → CCC(N)=C=S.CO: 25.5 ± 0.6, 42.2 ± 0.6
- CO/C(O)=C/CO → CO.O=C=CCO: 17.4 ± 0.3, 48.0 ± 0.3
- COC(=O)C(C)CCF → CC(=C=O)CCF.CO: 44.1 ± 0.6, 80.9 ± 0.6
- COC(N)C(N)N → CO.N=CC(N)N: 19.1 ± 0.5, 57.2 ± 0.5